Computed reactions, easiest found (electronic energies, gas phase; reactants and products apart; closed-shell steps only)

C/C(Cl)=C(/N)O.CC1CCCS1

| product | barrier (kcal/mol) | reaction energy (kcal/mol) |
|---|---|---|
| CC(Cl)C(N)=O.C[C-]1CCC[SH+]1 | 45.9 ± 0.8 | 39.9 ± 0.8 |
| C[C@@H](CCCS)[C@@](C)(Cl)C(N)=O | 52.1 ± 0.8 | -27.1 ± 0.8 |

* * *

C[C@@H]1OC[C@H](S)[C@@]1(N)CN

| product | barrier (kcal/mol) | reaction energy (kcal/mol) |
|---|---|---|
| C[C@H](OCC=S)[C@H](N)CN | 67.8 ± 0.7 | 22.2 ± 0.7 |
| C=N.C[C@@H]1OC[C@H](S)[C@@H]1N | 105.7 ± 0.7 | 25.4 ± 0.7 |

* * *

C=C(N)O

| product | barrier (kcal/mol) | reaction energy (kcal/mol) |
|---|---|---|
| C=C=O.N | 40.1 ± 0.3 | 13.4 ± 0.3 |
| CC(N)=O | 43.5 ± 0.3 | -23.7 ± 0.3 |
| CC(=N)O | 60.0 ± 0.3 | -13.1 ± 0.3 |
| C=C=N.O | 64.2 ± 0.3 | 23.2 ± 0.3 |
| C#CN.O | 86.1 ± 0.3 | 37.3 ± 0.3 |

* * *

NC1=NC1Cl.O[C@@H]1S[C@@H]2C=C12

| product | barrier (kcal/mol) | reaction energy (kcal/mol) |
|---|---|---|
| N=C1[C@@H](Cl)N1[C@]12C[C@H]1S[C@H]2O | 2.9 ± 0.8 | -61.9 ± 0.8 |